Lowest calculated barriers found (electronic energies, gas phase; closed-shell steps only; machine-learned potential)

reaction, barrier, reaction energy (kcal/mol)
C/C=C(/C)C1=CCCC1>>C=CC(C)=C1CCCC1  38.9 ± 0.4  -0.1 ± 0.4
C=CC(=O)N=C=C=O>>N#CC(=O)CC=C=O  15.2 ± 0.6  -37.1 ± 0.6
CC/N=N/C(N=C=O)=N/CC>>CCN/C(N=C=O)=N\N1CC1  59.6 ± 0.8  11.7 ± 0.8